Computed reactions and their energies (gas phase, electronic energies; reactants and products apart; closed-shell steps only; machine-learned potential, ±3 kJ/mol)

# C/C(N)=C\C1=CN1

| product | reaction energy (kJ/mol) | kind |
|---|---|---|
| CC(=[NH2+])C=C=C[NH-] | -27 | ring opening |

# CC1(Br)OCO1.[SiH3]C1CC1

| product | reaction energy (kJ/mol) | kind |
|---|---|---|
| C=O.CC(Br)O[SiH2]C1CC1 | -179 |  |